[1,3] hydrogen shift, calculated (gas phase, no zero-point energy; closed-shell steps only; machine-learned potential)

(reaction energy, barrier; eV)
CC(=O)OCC(=S)OCC1CC1 | C=C(O)OCC(=S)OCC1CC1 | 1.26 ± 0.04 | 3.33 ± 0.04
O=[N+]([O-])CO | [O-]/[N+](O)=C\O | 0.44 ± 0.02 | 2.89 ± 0.02
C=C(C)C=C=C1CPC(C)C1 | C=C(C)/C=C\C1=CPC(C)C1 | -0.42 ± 0.03 | 3.15 ± 0.03
C#CCOC(C)=S | C#CCOC(=C)S | 0.76 ± 0.02 | 2.86 ± 0.02
C#CCC(=S)OCc1ccc(F)cc1 | C#C/C=C(/S)OCc1ccc(F)cc1 | 0.54 ± 0.04 | 2.55 ± 0.04
C[C@H]1CC(=N)[C@@H](F)O1 | CC1CC(N)=C(F)O1 | 0.41 ± 0.02 | 3.56 ± 0.02